Isomers, calculated energies in kJ/mol (electronic energies, gas phase; best shapes found)

C/N=C/C(CN)NC=O < C=N[C@H]1OCN[C@H]1CN < C/N=C\OC/N=C/CN < C=N[C@@H](O)[C@H](CN)N=C
0, 75 ± 3, 110 ± 3, 118 ± 3

---

CCSCl < CSCCl < C[SH+][CH-]Cl
0, 1 ± 1, 244 ± 1

---

CN/N=C/C(=O)C(=O)F < C/N=[N+]1\C=C([O-])C1(O)F < C/N=[N+]1\[CH-]C1(O)C(=O)F
0, 116 ± 3, 238 ± 3

---

N=C1CCC=C1N < N=C1C=CCC1N < C=CC(=N)C(=C)N < [NH-]C1=CCCC1=[NH2+]
0, 35 ± 2, 90 ± 2, 129 ± 2